Calculated barriers (gas phase, no zero-point energy; from a machine-learned potential)

reactant: COC(O)(CC(C)(C)C)c1ccco1
product: CC(C)(C)CC(=O)c1ccco1.CO
barrier: 47.0 ± 0.6 kcal/mol

reactant: COC(O)(CC(C)(C)C)c1ccco1
product: COC(=O)CC(C)(C)C.c1ccoc1
barrier: 78.0 ± 0.6 kcal/mol

reactant: COC(C)(O)OC(C)=O
product: CC(=O)O.COC(C)=O
barrier: 11.8 ± 0.4 kcal/mol

reactant: COC(C)(O)OC(C)=O
product: CC(=O)OC(C)=O.CO
barrier: 47.4 ± 0.4 kcal/mol

reactant: COC(O)(Cc1ccccc1)OC(F)(F)F
product: COC(=O)Cc1ccccc1.F.O=C(F)F
barrier: 14.8 ± 1.1 kcal/mol

reactant: COC(O)(Cc1ccccc1)OC(F)(F)F
product: CO.O=C(Cc1ccccc1)OC(F)(F)F
barrier: 44.1 ± 1.1 kcal/mol

reactant: COC(O)(Cc1ccccc1)OC(F)(F)F
product: CO[C@@]1(OC(F)(F)F)C[C@]2(C=CC=CC2)O1
barrier: 72.7 ± 1.1 kcal/mol

reactant: COC(O)(Cc1ccccc1)OC(F)(F)F
product: CO.O/C(=C\c1ccccc1)OC(F)(F)F
barrier: 76.0 ± 1.1 kcal/mol

reactant: COC(C)(O)Cc1ccccc1
product: CC(=O)Cc1ccccc1.CO
barrier: 47.9 ± 0.5 kcal/mol

reactant: COC(C)(O)Cc1ccccc1
product: COC(C)=O.Cc1ccccc1
barrier: 78.3 ± 0.5 kcal/mol

reactant: COC(C)(O)Cc1ccccc1
product: CO[C@@]1(C)C[C@]2(C=CC=CC2)O1
barrier: 80.8 ± 0.5 kcal/mol

reactant: COC(C)(O)Cc1ccccc1
product: C.COC(=O)Cc1ccccc1
barrier: 80.9 ± 0.5 kcal/mol

reactant: COC(O)(CS)c1ccc(F)cc1
product: CO.O=C(CS)c1ccc(F)cc1
barrier: 45.4 ± 0.9 kcal/mol

reactant: COC(O)(CS)c1ccc(F)cc1
product: CO.O/C(=C\S)c1ccc(F)cc1
barrier: 64.2 ± 0.9 kcal/mol

reactant: COC(O)(CS)c1ccc(F)cc1
product: COC(=O)c1ccc(F)cc1.CS
barrier: 79.0 ± 0.9 kcal/mol

reactant: COC(O)(CS)c1ccc(F)cc1
product: CO[C@@]1(CS)O[C@@]12C=CC(F)=CC2
barrier: 89.1 ± 0.9 kcal/mol

reactant: COC(O)(Br)CS(C)(=O)=O
product: Br.COC(=O)CS(C)(=O)=O
barrier: 17.5 ± 0.8 kcal/mol

reactant: COC(O)(Br)CS(C)(=O)=O
product: C=S(C)(=O)O.COC(=O)Br
barrier: 49.9 ± 0.7 kcal/mol

reactant: COC(O)(Br)CS(C)(=O)=O
product: CO.CS(=O)(=O)CC(=O)Br
barrier: 52.0 ± 0.7 kcal/mol

reactant: COC(O)(Br)CS(C)(=O)=O
product: C=S(=O)(O)CC(O)(Br)OC
barrier: 63.9 ± 0.7 kcal/mol

reactant: COC(O)(Br)CS(C)(=O)=O
product: COC(O)(Br)C=S(C)(=O)O
barrier: 65.0 ± 0.7 kcal/mol

reactant: CCCC(O)(OC)C(N)=O
product: CCCC(=O)C(N)=O.CO
barrier: 41.9 ± 0.7 kcal/mol

reactant: CCCC(O)(OC)C(N)=O
product: CCCC(O)(OC)C(=N)O
barrier: 48.2 ± 0.7 kcal/mol

reactant: CCCC(O)(OC)C(N)=O
product: CO[C@@]1(O)CCC[C@]1(N)O
barrier: 83.2 ± 0.7 kcal/mol

reactant: COCCC(N)(O)OC
product: CO.COCCC(N)=O
barrier: 40.0 ± 0.6 kcal/mol

reactant: COCCC(N)(O)OC
product: COCCC(=N)OC.O
barrier: 52.4 ± 0.6 kcal/mol

reactant: COCCC(N)(O)OC
product: CO.COCCC(=N)O
barrier: 53.1 ± 0.6 kcal/mol

reactant: COCCC(N)(O)OC
product: COC/C=C(/N)OC.O
barrier: 56.1 ± 0.6 kcal/mol

reactant: COCCC(N)(O)OC
product: C=CC(N)(O)OC.CO
barrier: 78.0 ± 0.6 kcal/mol

reactant: CO[C@@](O)(CB(O)O)[C@@H]1CO1
product: CO.O=C(CB(O)O)C1CO1
barrier: 43.2 ± 0.8 kcal/mol

reactant: CO[C@@](O)(CB(O)O)[C@@H]1CO1
product: CO[C@@]1(O)C[C@H]1COB(O)O
barrier: 56.0 ± 0.8 kcal/mol

reactant: CO[C@@](O)(CB(O)O)[C@@H]1CO1
product: COC(O)(CB(O)O)C(C)=O
barrier: 61.4 ± 2.2 kcal/mol

reactant: CO[C@@](O)(CB(O)O)[C@@H]1CO1
product: COC(O)(CC=O)CB(O)O
barrier: 61.7 ± 2.1 kcal/mol

reactant: CO[C@@](O)(CB(O)O)[C@@H]1CO1
product: CB(O)O.COC(=O)C1CO1
barrier: 75.0 ± 0.8 kcal/mol

reactant: CC#CCC(O)(CCO)OC
product: CC#CCC(=O)CCO.CO
barrier: 46.2 ± 0.4 kcal/mol

reactant: CC#CCC(O)(CCO)OC
product: CC#CC.COC(=O)CCO
barrier: 79.7 ± 0.5 kcal/mol

reactant: CC#CCC(O)(CCO)OC
product: COC1(O)CC=C(C)OCC1
barrier: 86.0 ± 0.4 kcal/mol

reactant: CC#CCC(O)(CCO)OC
product: CC#CCC(=O)OC.CCO
barrier: 86.0 ± 0.4 kcal/mol

reactant: CC#CCC(O)(CCO)OC
product: C=C=C(C)C.O=C(O)CCO
barrier: 90.0 ± 0.5 kcal/mol

reactant: CC#CCC(O)(CCO)OC
product: CC#CC.CO/C(O)=C/CO
barrier: 91.1 ± 0.5 kcal/mol

reactant: C=CCC(O)(CCN)OC
product: C=CC.COC(=O)CCN
barrier: 45.2 ± 0.7 kcal/mol

reactant: C=CCC(O)(CCN)OC
product: C=CCC(=O)CCN.CO
barrier: 46.5 ± 0.7 kcal/mol

reactant: C=CCC(O)(CCN)OC
product: COC1(O)CCCNCC1
barrier: 64.3 ± 0.7 kcal/mol

reactant: C=CCC(O)(CCN)OC
product: C=CC/C(=C/CN)OC.O
barrier: 69.0 ± 0.7 kcal/mol

reactant: C=CCC(O)(CCN)OC
product: C=CCC(=O)OC.CCN
barrier: 82.9 ± 0.7 kcal/mol

reactant: COC(O)(CCl)c1ccco1
product: CO.O=C(CCl)c1ccco1
barrier: 42.3 ± 0.8 kcal/mol

reactant: COC(O)(CCl)c1ccco1
product: C=O.O/C(CCl)=C1\CC=CO1
barrier: 59.1 ± 0.8 kcal/mol

reactant: COC(O)(CCl)c1ccco1
product: COC(=O)CCl.c1ccoc1
barrier: 74.1 ± 0.8 kcal/mol

reactant: COC(O)(CCl)c1ccco1
product: CCl.COC(=O)c1ccco1
barrier: 76.2 ± 0.8 kcal/mol

reactant: COC(O)(CCl)c1ccco1
product: C=C=CC(=O)C(O)(CCl)OC
barrier: 87.2 ± 0.8 kcal/mol

reactant: COC(O)(CCl)c1ccco1
product: CO/C(O)=C/Cl.c1ccoc1
barrier: 91.3 ± 0.8 kcal/mol